Lowest calculated barriers found (electronic energies, gas phase; relative to separate molecules; ±9 kJ/mol)

Reactant: B/N=C(/C)N.FCCN=S
Product: BN(SNCCF)C(=C)N
Barrier: 29 kJ/mol
Reaction energy: -108 kJ/mol